Isomers by computed energy, kJ/mol (gas phase, no zero-point energy; best shapes found; from a machine-learned potential, ±3 kJ/mol)

C[C@H]1CN2CO[C@@H](C)[C@@H]2S1 < CC12CCOCN(CS1)C2 < C=NCC(C)SCCC=O < C=COCN1CSC(C)C1 < C=COCN(/C=C/C)CS < C=COC[NH+]1CS[C-](C)C1
0, 2, 70, 80, 137, 377

O=C1N=CSC1CO < O=C=NCS/C=C\O < O=C=NSC/C=C\O < C=NC(=O)C(O)C=S
0, 40, 80, 117